Calculated reaction path (gas phase, no zero-point energy; machine-learned potential, ±0.6 kcal/mol)

CO[C@H]1NOC[C@H]1C → CC1C=NOC1.CO (loss of methanol)

Reactant (Å):
C 0.194 0.984 -2.146
O 0.275 1.154 -0.744
C 0.902 0.074 -0.075
N 1.704 0.623 1.019
O 1.033 0.295 2.261
C -0.290 -0.082 1.911
C -0.102 -0.850 0.618
C -1.375 -1.130 -0.155
H -0.286 1.874 -2.543
H -0.400 0.110 -2.419
H 1.190 0.886 -2.584
H 1.553 -0.449 -0.779
H 1.613 1.633 0.945
H -0.923 0.799 1.750
H -0.682 -0.677 2.732
H 0.415 -1.782 0.856
H -1.176 -1.699 -1.064
H -1.875 -0.203 -0.428
H -2.060 -1.720 0.454

Transition state (Å), 51.2 kcal/mol above it:
C 0.293 1.588 -2.017
O 0.145 1.246 -0.656
C 0.971 -0.324 0.022
N 1.670 0.452 0.869
O 1.000 0.361 2.153
C -0.284 -0.210 1.920
C -0.094 -1.116 0.710
C -1.342 -1.386 -0.108
H 0.137 2.659 -2.147
H -0.447 1.058 -2.619
H 1.293 1.336 -2.391
H 1.429 -0.611 -0.916
H 1.120 1.374 0.191
H -1.016 0.570 1.686
H -0.572 -0.738 2.825
H 0.375 -2.055 1.020
H -1.112 -1.972 -0.997
H -1.788 -0.443 -0.419
H -2.069 -1.944 0.480

Product (Å), at -3.5 kcal/mol:
C -0.339 2.551 -1.493
O -0.926 1.869 -0.400
C 1.507 -1.090 0.089
N 1.835 0.080 0.473
O 0.867 0.545 1.384
C -0.012 -0.556 1.724
C 0.208 -1.604 0.637
C -0.876 -1.634 -0.439
H 0.115 3.496 -1.185
H -1.131 2.766 -2.205
H 0.422 1.944 -1.988
H 2.133 -1.587 -0.637
H -0.229 1.668 0.234
H -1.026 -0.163 1.746
H 0.274 -0.917 2.711
H 0.335 -2.596 1.070
H -0.583 -2.283 -1.265
H -1.054 -0.630 -0.822
H -1.808 -2.017 -0.025

Bond lengths, start to saddle to product (Å; atoms in order): O2-C3 1.42, 1.90, 3.86; N4-H13 1.02, 1.27, 2.61; O2-H13 2.21, 1.30, 0.96